Ring closure (ring of 5): 6 computed examples (gas phase, electronic energies; closed-shell steps only; machine-learned potential, ±2 kJ/mol)

barrier, reaction energy in kJ/mol
- C=CC1=CC(CC)=CC1 → CCC1=CC2=CCC1C2: 393, 263
- C=NCC(=S)C=C(C)C → C=[N+]1CC([S-])=CC1(C)C: 124, 59
- C=NC=C=C=CN → [NH2+]=CC1=C=C[N-]C1: 161, 17
- CC1=CC/1=N\C(=O)Cl → CC1=C2N=C(Cl)OC12: 166, 151
- CCC#C/C(C)=C\N → CCC1=[C-]C(C)=C[NH2+]1: 191, 189
- C=CN(C)C(=C=O)C=N → C[N+]1=CCC([O-])=C1C=N: 84, -82